Calculated reactions (gas phase, no zero-point energy)

CCC(=O)[C@H]1C(C)=C[C@@H]1C
* C/C=C/C(C)=C/C(=O)CC, barrier 133 ± 2 kJ/mol  (ring opening)
* C/C=C\C(C)=C/C(=O)CC, barrier 163 ± 2 kJ/mol  (ring opening)
* C=C=CC(C)/C=C(/O)CC, barrier 245 ± 2 kJ/mol
* CC[C@@]1(O)[C@@H]2C(C)=C[C@@]21C, barrier 276 ± 2 kJ/mol
* C=C=CC(C)/C=C(\O)CC, barrier 283 ± 2 kJ/mol
* C[C@H]1C[C@]2(C)[C@@H](C)C(=O)[C@H]12, barrier 293 ± 9 kJ/mol
* CC[C@@H]1O[C@@]2(C)C=C(C)[C@@H]12, barrier 306 ± 2 kJ/mol


C[C@]1(Cl)O[C@@H](S)C[C@H]1N
* C=C1O[C@@H](S)C[C@H]1N.Cl, barrier 136 ± 3 kJ/mol  (loss of hydrogen chloride)
* C[C@@](O)(Cl)[C@H](N)CC=S, barrier 181 ± 3 kJ/mol
* C[C@H]1O[C@@H](S)C[C@@]1(N)Cl, barrier 228 ± 3 kJ/mol
* C[C@]1(Cl)OC=C[C@H]1N.S, barrier 272 ± 3 kJ/mol  (loss of hydrogen sulfide)
* C=C(Cl)[C@H](N)C[C@@H](O)S, barrier 309 ± 3 kJ/mol
* C[C@@](O)(Cl)[C@H](N)/C=C/S, barrier 330 ± 3 kJ/mol
* C[C@@](S)(Cl)[C@H](N)CC=O, barrier 346 ± 3 kJ/mol
* C[C@@H](N)[C@@](C)(Cl)OC=S, barrier 348 ± 3 kJ/mol


C=C(CO)C(N)(CS)SSC
* C=S.CSS/C(N)=C(/C)CO, barrier 162 ± 3 kJ/mol
* C=S.CSS/C(N)=C(\C)CO, barrier 172 ± 3 kJ/mol
* CSS[C@]1(N)CSC[C@@H]1CO, barrier 264 ± 3 kJ/mol
* C=C(CO)C(=[NH2+])SSC.C[S-], barrier 315 ± 3 kJ/mol
* C=CC(N)(CS)SSC.C=O, barrier 380 ± 3 kJ/mol  (loss of formaldehyde)
* C=C(CO)C(N)SSC.C=S, barrier 407 ± 3 kJ/mol


CN[C@H]1[C@@H](C)[C@@H](N)S[C@@H]1N=O
* CN[C@@H]([C@@H](C)C=N)[C@H](S)N=O, barrier 171 ± 3 kJ/mol
* CC[C@@H](N)S[C@@H](/C=N/C)N=O, barrier 441 ± 3 kJ/mol